Computed activation energies (electronic energies, gas phase; relative to separate molecules; closed-shell steps only; ±0.7 kcal/mol)

product, barrier (kcal/mol)

CC#CC[C@H]([SiH3])[C@@H](C)CC
CC[C@H](C)[C@@H]1CC=C(C)[SiH2]1	61


C#CC(C)CS.C[C@H]1O[Si@@]1(N)O
C=C(O[Si@]1(N)O[C@@H]1C)[C@H](C)CS	55  (addition)


CP(C)Cl.O=CC(F)CF
CP(C)O[C@H](Cl)[C@H](F)CF	40
CP(Cl)C[C@H](O)[C@H](F)CF	80  (addition)